[R]C(C)OS(C)(=O)=O: computed barriers for 8 substituents R (gas phase, no zero-point energy; products apart; closed-shell steps only; lowest routes found; machine-learned potential, ±3 kJ/mol)

R = cyclobutyl: CC(OS(C)(=O)=O)C1CCC1 → CC(=O)C1CCC1.C[SH](=O)=O

| R | barrier (kJ/mol) | reaction energy (kJ/mol) |
|---|---|---|
| methoxy | 340 | 37 |
| cyclobutyl | 392 | 102 |
| 4-chlorophenyl | 381 | 86 |
| chloromethyl | 396 | 110 |
| vinyl | 376 | 89 |
| propargyl | 392 | 104 |
| cyanomethyl | 397 | 109 |
| chloro | 375 | 73 |